Computed reactions, easiest found (gas phase, no zero-point energy; machine-learned potential, ±0.02 eV)

{
 "reactant": "BC#CCCCN=C",
 "reactions_ev": [
  {
   "product": "BC1=C=CCCNC1",
   "barrier": 1.74,
   "reaction_energy": 0.28
  }
 ]
}